Calculated reactions (gas phase, electronic energies; relative to separate molecules; closed-shell steps only; from a machine-learned potential)

{"reactant": "N=C(N)C1CCS1", "reactions_ev": [{"product": "C=C.N=C(N)C=S", "barrier": 2.65, "error": 0.09, "type": "retro-[2+2] cycloaddition"}, {"product": "NC(N)=CCC=S", "barrier": 2.66, "error": 0.09}, {"product": "NC(N)=C1CCS1", "barrier": 2.75, "error": 0.02, "type": "[1,3] hydrogen shift"}, {"product": "N.N#CC1CCS1", "barrier": 2.87, "error": 0.02, "type": "loss of ammonia"}]}

---

{"reactant": "COCC(O)C[SiH3]", "reactions_ev": [{"product": "C=CCOC.O[SiH3]", "barrier": 1.84, "error": 0.02}, {"product": "COC/C=C/[SiH3].O", "barrier": 3.01, "error": 0.02, "type": "loss of water"}, {"product": "CO/C=C\\C[SiH3].O", "barrier": 3.22, "error": 0.02, "type": "loss of water"}, {"product": "C.OC1CO[SiH2]C1", "barrier": 3.24, "error": 0.02, "type": "loss of methane"}, {"product": "CO[SiH3].OC1CC1", "barrier": 3.53, "error": 0.02}, {"product": "COCC=O.C[SiH3]", "barrier": 3.86, "error": 0.02}, {"product": "COC.O=CC[SiH3]", "barrier": 4.31, "error": 0.02}]}

---

{"reactant": "C=C1CCSC1F", "reactions_ev": [{"product": "F[C@@]12CCS[C@@H]1C2", "barrier": 2.37, "error": 0.02}, {"product": "FCC1=CSCC1", "barrier": 2.38, "error": 0.02, "type": "[1,3] shift of a group"}, {"product": "F/C=C1\\CCSC1", "barrier": 2.68, "error": 0.09, "type": "[1,3] shift of a group"}, {"product": "C/C(=C\\F)CC=S", "barrier": 3.14, "error": 0.09}, {"product": "C/C(=C/F)CC=S", "barrier": 3.17, "error": 0.09}, {"product": "C=CC(=C)C(F)S", "barrier": 3.48, "error": 0.02}, {"product": "C=C(C=S)CCF", "barrier": 3.54, "error": 0.02}]}

---

{"reactant": "CC=C=C(C)N.O[C@@H]1C[C@@]1(S)Cl", "reactions_ev": [{"product": "C=C(N)/C=C/C.O[C@@H]1C[C@@]1(S)Cl", "barrier": 0.78, "error": 0.04}, {"product": "C/C=C(/O[C@@H]1C[C@@]1(S)Cl)[C@@H](C)N", "barrier": 2.54, "error": 0.04, "type": "addition"}]}

---

{"reactant": "C=C1CNC(SCO)=C1C", "reactions_ev": [{"product": "C=C1CNC(=S)C1C.C=O", "barrier": 1.25, "error": 0.03, "type": "loss of formaldehyde"}, {"product": "CC(C(=N)SCO)=C1CC1", "barrier": 2.86, "error": 0.03, "type": "[1,5] shift of a group"}, {"product": "CC1=C(C)C(SCO)=NC1", "barrier": 3.31, "error": 0.03, "type": "[1,5] hydrogen shift"}]}

---

{"reactant": "C=CC1(N=C)CO1", "reactions_ev": [{"product": "C=CC1=NCOC1", "barrier": 1.43, "error": 0.02, "type": "[1,3] shift of a group"}, {"product": "C=C[C]N=C.C=O", "barrier": 1.75, "error": 0.02, "type": "retro-[2+1] cycloaddition"}, {"product": "C=C/C(C=O)=N/C", "barrier": 1.92, "error": 0.02}, {"product": "C=CC1=NCCO1", "barrier": 1.97, "error": 0.09, "type": "[1,3] shift of a group"}, {"product": "C=C=C(CO)N=C", "barrier": 2.35, "error": 0.02}, {"product": "C#N.C/C=C1/CO1", "barrier": 2.41, "error": 0.02, "type": "loss of hydrogen cyanide"}, {"product": "C=N/C(C=O)=C/C", "barrier": 2.8, "error": 0.09}]}

---

{"reactant": "CN1N[C@@H](N)[C@H](CCl)N(N)S1", "reactions_ev": [{"product": "C[NH+]([S-])NC(N)C(CCl)N=N", "barrier": 1.48, "error": 0.03}, {"product": "C/N=[NH+]\\[C@@H](N)[C@H](CCl)N(N)[S-]", "barrier": 2.02, "error": 0.09, "type": "ring opening"}]}

---

{"reactant": "C1NCC2(CC2)O1", "reactions_ev": [{"product": "C=NCC1(O)CC1", "barrier": 2.58, "error": 0.02}, {"product": "CCC1=CNCO1", "barrier": 3.07, "error": 0.09}, {"product": "C=C1CCNCO1", "barrier": 3.41, "error": 0.02}, {"product": "OCNCC1=CC1", "barrier": 3.72, "error": 0.02}, {"product": "OCNC=C1CC1", "barrier": 3.97, "error": 0.02}]}

---

{"reactant": "C1N=C1N1NS1.S/C(Cl)=C1/CO1", "reactions_ev": [{"product": "S=C(Cl)[C@@]1([C@@]2(N3NS3)CN2)CO1", "barrier": 0.44, "error": 0.04, "type": "addition"}, {"product": "S[C@@](Cl)([C@H]1CO1)N1C=C1N1NS1", "barrier": 1.85, "error": 0.04, "type": "addition"}]}

---

{"reactant": "C=C(Cl)C(=O)O.C=CC=C=NC", "reactions_ev": [{"product": "C/N=C1\\C=CCC(Cl)(C(=O)O)C1", "barrier": 0.77, "error": 0.04, "type": "[4+2] cycloaddition"}, {"product": "C=C[C@@H]1/C(=N\\C)C[C@]1(Cl)C(=O)O", "barrier": 1.38, "error": 0.09, "type": "[2+2] cycloaddition"}]}

---

{"reactant": "NC(=O)N=S.SCC1=NC1", "reactions_ev": [{"product": "NC(=O)NSN1C=C1CS", "barrier": 0.63, "error": 0.03, "type": "addition"}, {"product": "N=C(N=S)OC1(CS)CN1", "barrier": 0.8, "error": 0.09, "type": "addition"}, {"product": "O=C(N=S)NC1(CS)CN1", "barrier": 2.0, "error": 0.09, "type": "addition"}]}

---

{"reactant": "CCSP1CO1.NNC(=O)Cl", "reactions_ev": [{"product": "CCSP(NNC(=O)Cl)OC", "barrier": 1.78, "error": 0.03}, {"product": "CCSP(NN)OCC(=O)Cl", "barrier": 2.09, "error": 0.04}, {"product": "CCSP1OCC(Cl)(NN)O1", "barrier": 2.14, "error": 0.04}, {"product": "CCSP(Cl)OCC(=O)NN", "barrier": 2.25, "error": 0.03}]}